Lowest calculated barriers found (gas phase, no zero-point energy; reactants and products apart; closed-shell steps only; from a machine-learned potential)

C=CC(NCC)C(=C)O
1. C/C=C/NCC.C=C=O; ΔE = 14 ± 1 kcal/mol; activation energy 47 ± 1 kcal/mol  (loss of ketene)
2. C=C/C=C(/C)O.CC=N; ΔE = 8 ± 1 kcal/mol; activation energy 54 ± 1 kcal/mol
3. CCNC1CCCC1=O; ΔE = -25 ± 1 kcal/mol; activation energy 68 ± 2 kcal/mol
4. C#CO.C/C=C/NCC; ΔE = 47 ± 1 kcal/mol; activation energy 73 ± 1 kcal/mol
5. C=C[C@@H]1N(CC)[C@]1(C)O; ΔE = 8 ± 1 kcal/mol; activation energy 76 ± 1 kcal/mol

* * *

C/C=C\O[C@@H](Br)[C@](C)(N)C=N
1. CC[C@H]1N[C@](C)(C=N)[C@H](Br)O1; ΔE = -13 ± 1 kcal/mol; activation energy 64 ± 1 kcal/mol
2. CC[C@@H]1N[C@](C)(C=N)[C@H](Br)O1; ΔE = -16 ± 1 kcal/mol; activation energy 69 ± 1 kcal/mol
3. C/C=C\O[C@@H](Br)[C@H](C)N.[C-]#[NH+]; ΔE = 25 ± 1 kcal/mol; activation energy 75 ± 1 kcal/mol
4. CC(N)(Br)C=N.[CH]O/C=C\C; ΔE = 74 ± 1 kcal/mol; activation energy 80 ± 1 kcal/mol
5. CC[C@@H]1C[C@@](N)(C=N)[C@H](Br)O1; ΔE = -18 ± 1 kcal/mol; activation energy 93 ± 1 kcal/mol

* * *

CN1CSNC(=N)C1(C)F
1. CN1CSN=C(N)C1(C)F; ΔE = -9 ± 1 kcal/mol; activation energy 42 ± 1 kcal/mol  ([1,3] hydrogen shift)
2. CN(C=S)C(C)(F)C(=N)N; ΔE = -18 ± 1 kcal/mol; activation energy 53 ± 1 kcal/mol
3. CN(CSN)C(C)(F)C#N; ΔE = 3 ± 1 kcal/mol; activation energy 60 ± 1 kcal/mol

* * *

C#CC(Br)=C=C.COC(Cl)C#N
1. C=C1N=C(C(Cl)OC)C=C=C1Br; ΔE = -23 ± 1 kcal/mol; activation energy 29 ± 1 kcal/mol  ([4+2] cycloaddition)

* * *

CC=C=C(C)C=O
1. CC#C/C(C)=C\O; ΔE = 5 ± 1 kcal/mol; activation energy 45 ± 1 kcal/mol  ([1,5] hydrogen shift)
2. C/C=C1/OC=C1C; ΔE = 16 ± 1 kcal/mol; activation energy 46 ± 1 kcal/mol  (ring closure (ring of 4))
3. C=CC1=C(C)C1O; ΔE = 26 ± 1 kcal/mol; activation energy 58 ± 1 kcal/mol
4. C=C/C=C(/C)C=O; ΔE = -11 ± 1 kcal/mol; activation energy 72 ± 1 kcal/mol  ([1,3] hydrogen shift)
5. C=CC#CC.C=O; ΔE = 35 ± 1 kcal/mol; activation energy 81 ± 1 kcal/mol  (loss of formaldehyde)
6. CC#C/C(C)=C/O; ΔE = 9 ± 1 kcal/mol; activation energy 89 ± 1 kcal/mol  ([1,5] hydrogen shift)

* * *

CC1=C(O)C=C=CO1
1. C#C/C=C(/O)C(C)=O; ΔE = -30 ± 1 kcal/mol; activation energy 9 ± 1 kcal/mol  (ring opening)